Calculated reaction energies (electronic energies, gas phase; reactants and products apart; ±0.3 kcal/mol)

From C#CC.F

| product | reaction energy (kcal/mol) | kind |
|---|---|---|
| C=C(C)F | -27.4 | addition |
| C/C=C/F | -23.1 | addition |
| C#C.CF | +18.7 |  |
| C#CCF.[H][H] | +29.8 |  |

From C#COC(C)=O.F

| product | reaction energy (kcal/mol) | kind |
|---|---|---|
| C#CO.CC(=O)F | +1.6 |  |
| C#COC(C)(O)F | -3.9 | addition |
| CC(=O)O/C=C/F | -33.7 | addition |